[1,5] hydrogen shift, calculated barrier and reaction energy (gas phase, electronic energies; closed-shell steps only; machine-learned potential, ±2 kJ/mol)

barrier, reaction energy in kJ/mol
- COC(O)C1=C(C)CC=N1 → COC(O)C1=NCC=C1C: 112, -17
- CCCC1=CC(S)N=C1 → CCCc1c[nH]c(S)c1: 152, -66
- C=C/C(C[SiH3])=C(\C)O → C=C(O)/C(=C\C)C[SiH3]: 169, 15
- CNC/C(N)=C/C#N → CNCC(=N)C=C=N: 232, 123
- CC/C=C/C(=O)CN → C/C=C/C=C(\O)CN: 278, 20
- C=C=C1CC=C1SC → C=CC1=C(SC)C=C1: 328, 66